Calculated relative energies of isomers, kJ/mol (electronic energies, gas phase; best shapes found; machine-learned potential, ±3 kJ/mol)

COC(OC)C(C)NC(C)=O  0
COC(OC)C(C)(N)C(C)=O  53
COC(OC)[C@]1(C)N[C@@]1(C)O  149

Cc1c[nH]c(C=O)c1  0
CC1=CC(C=O)=NC1  77
CC1=C/C(=C\O)N=C1  85
CC1C=NC(C=O)=C1  100
C=C1C=C(C=O)NC1  106
C=C1CN=C2[C@H]1[C@@H]2O  351

CNC#CCC1=NCCC1  0
CC(=N)C1=CC12CCCN2  42
CN[C]C1=CC12CCCN2  202

[O-][N+]1=C(S[SiH3])C(=C=S)C1  0
O=S1N2CC(=C=S)C21[SiH3]  41
[SiH3]C12SON1CC2=C=S  199
C=[N+](O[S-])C([SiH3])=C=C=S  257